Isomers, calculated energies in kcal/mol (gas phase, electronic energies; best shapes found; ±0.6 kcal/mol)

isomer,energy
O=CC1CCCC12CCC2,0.0
C1=COC2(CCC1)CCC2,12.7
O=CCCCC=C1CCC1,17.3
O=CCCCCC1=CCC1,18.9
O/C=C\CCC=C1CCC1,24.0
O/C=C\CCCC1=CCC1,26.9

isomer,energy
S=C1CCCCN1CS,0.0
SCSC1=NCCCC1,7.5
S[S+]1CN2CCCC[C-]21,51.1

isomer,energy
CNC=C1CCCC1,0.0
C=C1CC(C)N(C)C1,3.8
CNCC1C=CCC1,4.0
C=CCC(=C)CNC,20.7
CNC[C@@]12CC[C@@H]1C2,31.1

isomer,energy
C[C@@H]1CC(C)(C)[C@@](C)(Cl)C1,0.0
C=CCC(C)(C)C(C)(C)Cl,20.1
C=C(Cl)C(C)(C)CC(C)C,20.6